Calculated reactions, lowest barriers found (electronic energies, gas phase; products apart)

Reactions of CO[C@H]1C(=C(C)C)[C@H]1F
* C=C(C)/C(=C\F)COC, Ea = 50.7 ± 2.1 kcal/mol, ΔE -20.4 ± 0.6 kcal/mol
* C=O.CC(C)C1=CC1F, Ea = 53.4 ± 0.7 kcal/mol, ΔE 12.9 ± 0.6 kcal/mol  (loss of formaldehyde)
* C=C(C)C1=CC1F.CO, Ea = 63.7 ± 0.6 kcal/mol, ΔE 16.8 ± 0.6 kcal/mol  (loss of methanol)
* C=C(C)C1=CC1OC.F, Ea = 70.3 ± 0.7 kcal/mol, ΔE 14.8 ± 0.6 kcal/mol  (loss of hydrogen fluoride)